Easiest reactions found, calculated (gas phase, no zero-point energy; products apart)

reaction, barrier, reaction energy (kcal/mol)
C=C(C)N(O)CCN >> CC1(C)NCCN1O  54.4 ± 0.6  -14.4 ± 0.6
C=C(C)N(O)CCN >> C=C(C)/N=C/CN.O  56.7 ± 0.6  -25.6 ± 0.6
C=C(C)N(O)CCN >> C=C(C)/N=C\CN.O  67.9 ± 0.6  -21.9 ± 0.6
C=C(C)N(O)CCN >> C=C(C)N(CN)CO  80.1 ± 2.1  -33.1 ± 0.6